Easiest reactions found, calculated (gas phase, electronic energies; products apart; closed-shell steps only; from a machine-learned potential)

B[C@@H](NC)[C@H](C)N
1. C/[NH+]=C\[BH2-]C(C)N; reaction energy -1 ± 1 kcal/mol, barrier 17 ± 1 kcal/mol
CC(N)(C#N)B(O)O
1. CC(N)=C=NB(O)O; reaction energy +12 ± 1 kcal/mol, barrier 47 ± 1 kcal/mol
2. CC(N)=C=N.O=BO; reaction energy +54 ± 1 kcal/mol, barrier 51 ± 1 kcal/mol
3. C=C(C#N)B(O)O.N; reaction energy +11 ± 1 kcal/mol, barrier 72 ± 1 kcal/mol
4. CC(N)C#N.O=BO; reaction energy +25 ± 1 kcal/mol, barrier 76 ± 1 kcal/mol
CCC(=C(C)C)C(C)(C)O
1. C=C(C)C(CC)=C(C)C.O; reaction energy +9 ± 1 kcal/mol, barrier 66 ± 1 kcal/mol
2. C.C=C(C)C(=C)C(C)(C)O; reaction energy +16 ± 1 kcal/mol, barrier 78 ± 2 kcal/mol
3. C=C(C)C(CC)C(C)(C)O; reaction energy -4 ± 1 kcal/mol, barrier 83 ± 1 kcal/mol
4. C.CCC(C(C)=O)=C(C)C; reaction energy +2 ± 1 kcal/mol, barrier 88 ± 1 kcal/mol
C=C/C(OC)=C(/N)S
1. C/C=C(/OC)C(N)=S; reaction energy -13 ± 1 kcal/mol, barrier 23 ± 1 kcal/mol
2. C=C/C(OC)=C(/[NH3+])[S-]; reaction energy +18 ± 1 kcal/mol, barrier 36 ± 1 kcal/mol